Retro-[4+2] cycloaddition, calculated barrier and reaction energy (gas phase, no zero-point energy; products apart; closed-shell steps only)

(barrier, reaction energy; kJ/mol)
C[C@]1(O)C[C@H](Cl)N=CO1>>C=C(C)O.O=C/N=C/Cl  208 ± 3  158 ± 3
CC1=COC(=O)SC1C>>C/C=C(\C)C=O.O=C=S  139 ± 3  -2 ± 3
C=C1ON=CNC1(C)OC>>C=C=C(C)OC.N=CN=O  350 ± 3  267 ± 9
OCNN1C=NCOC1>>C=N/C=N/NCO.C=O  172 ± 3  112 ± 3
CC1=CCC[C@H](N)[C@H]1C>>C=C/C(C)=C/C.C=CN  276 ± 3  165 ± 3
N=C1C=CCCO1>>C=CC=C=N.C=O  271 ± 2  212 ± 2
CC1=COC(=O)SC1C>>C/C=C(/C)C=O.O=C=S  159 ± 3  9 ± 3
O=NC1=C=NCCC1>>C=C.C=NC#CN=O  224 ± 9  193 ± 9
S=C1CC=CNO1>>C=CC=N.O=C=S  63 ± 2  -173 ± 2
C=C1OCCN=C1[SiH3]>>C=C=C([SiH3])N=C.C=O  289 ± 2  205 ± 2
O=NC1=C=NCCC1>>C=C.C=C(C#N)N=O  95 ± 9  -21 ± 9
C=C[C@]12N=C[C@H](N[C@@H]1C)O2>>C=Cc1ncco1.CC=N  107 ± 3  0 ± 3